Lowest calculated barriers found (gas phase, electronic energies; products apart; from a machine-learned potential, ±3 kJ/mol)

reactant: CCC1=C(O)C(C#N)C1
product: CCC(=C=O)CC=C=N
barrier: 190 kJ/mol
reaction energy: +69 kJ/mol

reactant: CCC1=C(O)C(C#N)C1
product: C.C=C1CC(C#N)C1=O
barrier: 307 kJ/mol
reaction energy: +44 kJ/mol

reactant: CCC1=C(O)C(C#N)C1
product: CCC(=C=O)CCC#N
barrier: 322 kJ/mol
reaction energy: -41 kJ/mol

reactant: CCC1=C(O)C(C#N)C1
product: C#N.C/C=C1/CC=C1O
barrier: 329 kJ/mol
reaction energy: +124 kJ/mol